Calculated start, saddle point and product (gas phase, electronic energies; ±2 kJ/mol)

CN(N)[C@H]1C[C@H](N)O1 → C=CN.CN(N)C=O (retro-[2+2] cycloaddition)

19
reactant, positions in Å
C 0.33 0.78 2.26
N -0.28 0.96 0.95
N -0.26 2.35 0.64
C 0.45 0.20 -0.05
C 0.12 -1.29 -0.03
C -0.74 -0.99 -1.25
N -0.56 -1.81 -2.39
O -0.15 0.36 -1.34
H -0.26 1.34 2.99
H 1.36 1.15 2.28
H 0.33 -0.27 2.52
H -0.79 2.45 -0.22
H 0.70 2.63 0.42
H 1.51 0.50 -0.07
H 0.98 -1.92 -0.28
H -0.39 -1.67 0.85
H -1.80 -0.90 -1.04
H 0.40 -1.83 -2.68
H -1.14 -1.52 -3.16

19
transition state, 155 kJ/mol above the reactant
C 0.18 0.81 2.11
N -0.26 0.91 0.73
N -0.30 2.31 0.42
C 0.70 0.23 -0.22
C 0.30 -1.32 -0.11
C -0.89 -1.27 -0.94
N -0.91 -1.68 -2.16
O 0.52 0.60 -1.47
H -0.54 1.33 2.74
H 1.17 1.26 2.26
H 0.23 -0.23 2.42
H -0.44 2.32 -0.59
H 0.65 2.68 0.54
H 1.73 0.36 0.19
H 1.09 -1.92 -0.55
H 0.07 -1.64 0.90
H -1.79 -0.82 -0.54
H -0.04 -1.96 -2.60
H -1.69 -1.46 -2.76

19
product, -40 kJ/mol relative to the reactant
C 0.67 1.91 1.73
N 0.75 1.68 0.30
N 0.27 2.74 -0.51
C 0.94 0.48 -0.25
C -0.17 -2.79 0.17
C -1.35 -2.37 -0.31
N -1.53 -1.66 -1.49
O 0.84 0.25 -1.45
H -0.36 2.13 2.02
H 1.30 2.74 2.01
H 1.01 1.01 2.24
H -0.03 2.28 -1.37
H 1.08 3.30 -0.77
H 1.17 -0.30 0.48
H 0.75 -2.58 -0.35
H -0.14 -3.40 1.05
H -2.27 -2.63 0.21
H -0.73 -1.14 -1.80
H -2.38 -1.12 -1.53

Changing bonds at start, saddle and product (Å; atoms numbered as listed): C4-C5 1.53, 1.61, 3.48; C6-O8 1.47, 2.40, 3.60